Loss of methanol, calculated (electronic energies, gas phase; products apart; closed-shell steps only; machine-learned potential)

barrier, reaction energy in kcal/mol
CCCCOOC>>CCCC=O.CO  41 ± 2  -49 ± 1
COCCCCP(=O)(OC)OC>>C=CCCP(=O)(OC)OC.CO  71 ± 1  16 ± 1
COC/C=N/CC1CO1>>C=C/N=C/C1CO1.CO  89 ± 1  12 ± 1
COC(C)(C)/C(Cl)=C/N>>CC(C)=C(Cl)C=N.CO  83 ± 1  16 ± 1
COC/C=N/CC(C)=O>>C=C/N=C/C(C)=O.CO  82 ± 1  11 ± 1
C=CC(=S)OCSOC>>C=CC(=S)OC=S.CO  53 ± 1  5 ± 1
C/N=C/OC>>CO.[C-]#[N+]C  77 ± 1  25 ± 1
COC(S)(CN=N)PC>>C/P=C(\S)CN=N.CO  58 ± 1  12 ± 1
COCC(CBr)/C(Cl)=N\N>>C=C(CBr)/C(Cl)=N\N.CO  67 ± 1  15 ± 1
CCNCC(NC)OC>>CCNC/C=N/C.CO  58 ± 1  15 ± 1